Reactions found by calculation (gas phase, electronic energies; reactants and products apart; closed-shell steps only)

reactant: S=CC1=N[CH2:1]O[SiH2:2]1
product: S=Cc1n[cH:1]o[siH:2]1.[H:3][H:4]
bonds: broken C1-H3, Si2-H4; formed H3-H4
barrier: 249 ± 2 kJ/mol
reaction energy: 176 ± 2 kJ/mol

reactant: C(C1=NCO[SiH2:2]1)=[S:1]
product: C(C1=NCO[SiH-:2]1)=[SH+:1]
bonds: broken Si2-H3; formed S1-H3
barrier: 258 ± 2 kJ/mol
reaction energy: 176 ± 2 kJ/mol

reactant: C(C1=N[CH2:2]O[SiH2]1)=[S:1]
product: C(=C1\N=[CH:2]O[SiH2]1)/[SH:1]
bonds: broken C2-H3; formed S1-H3
barrier: 284 ± 2 kJ/mol
reaction energy: -26 ± 2 kJ/mol

reactant: S=[CH:1]C1=[N:2]CO[SiH2]1
product: S=[C:1]=C1[SiH2]OC[NH:2]1
bonds: broken C1-H3; formed N2-H3
barrier: 299 ± 9 kJ/mol
reaction energy: 55 ± 2 kJ/mol

reactant: S=CC1=NC[O:1][SiH2:2]1
product: S=CC1=NC[OH+:1][SiH-:2]1
bonds: broken Si2-H3; formed O1-H3
barrier: 318 ± 2 kJ/mol
reaction energy: 214 ± 2 kJ/mol


reactant: CC(N)N[CH:1]=[O:2].O=C[C:3]1=C[NH:4]C1
product: C[C@@H](N)N[C@H:1]([OH:2])[C@@:3]1(C=O)C=[N:4]C1
bonds: broken N4-H5; formed C1-C3, O2-H5
barrier: 137 ± 4 kJ/mol
reaction energy: -3 ± 4 kJ/mol

reactant: CC(NC=O)[NH2:1].O=[CH:2][C:3]1=CNC1
product: C1=[CH:3]CN1.CC(NC=O)[NH:1][CH:2]=O
bonds: broken N1-H4, C2-C3; formed N1-C2, H4-C3
barrier: 245 ± 4 kJ/mol
reaction energy: -16 ± 4 kJ/mol

reactant: CC(N)[NH:1]C=[O:2].O=C[C:3]1=[CH:4]NC1
product: CC(N)/[N:1]=C\[O:2][C:3]1(C=O)CN[CH2:4]1
bonds: broken N1-H5; formed O2-C3, H5-C4
barrier: 249 ± 4 kJ/mol
reaction energy: 26 ± 4 kJ/mol

reactant: CC(N)N[CH:1]=[O:2].O=C[C:3]1=C[NH:4]C1
product: C[C@@H](N)N[CH2:1][O:2][C@:3]1(C=O)C=[N:4]C1
bonds: broken N4-H5; formed C1-H5, O2-C3
barrier: 283 ± 4 kJ/mol
reaction energy: 47 ± 4 kJ/mol


reactant: COC12CC[CH2:1][C:2](=CO1)[CH2:3]2
product: COC1([CH3:3])CC[CH:1]=[C:2]=CO1
bonds: broken C1-H4, C2-C3; formed C3-H4
barrier: 302 ± 9 kJ/mol
reaction energy: 52 ± 2 kJ/mol


reactant: CCO[C@@H](O[NH2:1])[C@@H](O)[CH:2]=[O:3]
product: CCO[C@H]1O[NH:1][C@H:2]([OH:3])[C@@H]1O
bonds: broken N1-H4; formed N1-C2, O3-H4
barrier: 232 ± 3 kJ/mol
reaction energy: -32 ± 3 kJ/mol

reactant: CC[O:1][C@@H:2](ON)[C@@H:3](O)C=O
product: CC[OH:1].NO/[CH:2]=[C:3](/O)C=O
bonds: broken O1-C2, C3-H4; formed O1-H4
barrier: 275 ± 3 kJ/mol
reaction energy: 115 ± 3 kJ/mol

reactant: NO[C@@H]([C@@H](O)C=O)[O:3][CH2:2][CH3:1]
product: NO[C@@H]([C@@H](O)C=O)[OH:3].[CH2:1]=[CH2:2]
bonds: broken C1-H4, C2-O3; formed O3-H4
barrier: 301 ± 3 kJ/mol
reaction energy: 75 ± 3 kJ/mol

reactant: CCO[C@@H](ON)[C@@H:1]([OH:2])[CH:3]=O
product: CCOC(ON)[CH:1]=[O:2].O=[CH2:3]
bonds: broken C1-C3, O2-H4; formed C3-H4
barrier: 469 ± 3 kJ/mol
reaction energy: 120 ± 3 kJ/mol


reactant: Cl/C=C1\OC1[OH:1].OPC(Cl)[CH:3]=[CH2:2]
product: OP[C@H](Cl)[CH2:3][CH2:2][O:1][C@H]1O/C1=C\Cl
bonds: broken O1-H4; formed O1-C2, H4-C3
barrier: 236 ± 4 kJ/mol
reaction energy: -54 ± 4 kJ/mol


reactant: C=C(F)[C@H:1]1[C@@H](F)C[N:3](C)[S:2]1
product: C=C(F)[C:1](C(F)C[NH:3]C)=[S:2]
bonds: broken C1-H4, S2-N3; formed N3-H4
barrier: 220 ± 3 kJ/mol
reaction energy: 8 ± 3 kJ/mol

reactant: C=C(F)[C@H]1[C@@H](F)C[N:2]([CH3:3])[S:1]1
product: C=C(F)[C@@H]([C@@H](F)C[N:2]=[CH2:3])[SH:1]
bonds: broken S1-N2, C3-H4; formed S1-H4
barrier: 273 ± 9 kJ/mol
reaction energy: -3 ± 3 kJ/mol


reactant: CNS/C(N=[C:1]=N)=N/[CH2:2][Cl:3]
product: CNS/C(N=[CH2:2])=N/[C:1](=N)[Cl:3]
bonds: broken C2-Cl3; formed C1-Cl3
barrier: 136 ± 3 kJ/mol
reaction energy: 13 ± 3 kJ/mol

reactant: CNS/C(N=[C:1]=N)=N/[CH2:2]Cl
product: CNSC(/N=[CH:2]\Cl)=N/[CH:1]=N
bonds: broken C2-H3; formed C1-H3
barrier: 169 ± 3 kJ/mol
reaction energy: 11 ± 3 kJ/mol

reactant: N=C=N/C([S:3][NH:2][CH3:1])=[N:4]\CCl
product: N=C=NC(=[S:3])[NH:4]CCl.[CH2:1]=[NH:2]
bonds: broken C1-H5, N2-S3; formed N4-H5
barrier: 202 ± 3 kJ/mol
reaction energy: 10 ± 3 kJ/mol

reactant: C[NH:1]S/C(=N/CCl)[N:2]=[C:3]=N
product: C[n:1]1s/c(=N/CCl)[nH:2][c:3]1=N
bonds: broken N1-H4; formed N1-C3, N2-H4
barrier: 224 ± 3 kJ/mol
reaction energy: -84 ± 3 kJ/mol

reactant: CN[S:1]/[C:2](=N/CCl)[N:3]=C=[NH:4]
product: CN[S:1][NH:4]C#[N:3].ClC[N+]#[C-:2]
bonds: broken S1-C2, C2-N3; formed S1-N4
barrier: 281 ± 3 kJ/mol
reaction energy: 136 ± 3 kJ/mol

reactant: C[NH:1]S/C(N=[C:2]=N)=[N:3]/CCl
product: C[n:1]1sc([NH:3]CCl)n[c:2]1=N
bonds: broken N1-H4; formed N1-C2, N3-H4
barrier: 332 ± 3 kJ/mol
reaction energy: -104 ± 3 kJ/mol


reactant: C=C=C1N=[N:1]C([SH:2])=C=C2CC21
product: C=C=C1N=[NH+:1]C([S-:2])=C=C2CC21
bonds: broken S2-H3; formed N1-H3
barrier: 108 ± 3 kJ/mol
reaction energy: 31 ± 9 kJ/mol


reactant: CC1[CH:1]=[C:2]1CCl.NO[C:3]#C[OH:4]
product: C[C@@H]1[CH2:1][C@@:2]1(CCl)[C:3](=C=[O:4])ON
bonds: broken O4-H5; formed C1-H5, C2-C3
barrier: 14 ± 3 kJ/mol
reaction energy: -374 ± 3 kJ/mol

reactant: CC1[CH:1]=[C:2]1CCl.NO[C:3]#C[OH:4]
product: C[C@@H]1[C@H:1]([C:3](=C=[O:4])ON)[C@H:2]1CCl
bonds: broken O4-H5; formed C1-C3, C2-H5
barrier: 19 ± 3 kJ/mol
reaction energy: -374 ± 3 kJ/mol


reactant: BCO[C:1]1(ON)N[O:2]1
product: BCO/[C:1](=[NH+]/[O-:2])ON
bonds: broken C1-O2
barrier: 113 ± 2 kJ/mol
reaction energy: 16 ± 2 kJ/mol

reactant: BCO[C:1]1(ON)[NH:2][O:3]1
product: BCO/[C:1](ON)=[N:2]\[OH:3]
bonds: broken C1-O3, N2-H4; formed O3-H4
barrier: 244 ± 3 kJ/mol
reaction energy: -40 ± 2 kJ/mol


reactant: CCO[C@H:1]1[CH2:2][C@H:3]1N
product: CCO[C:1](=[CH2:2])[CH2:3]N
bonds: broken C1-H4, C2-C3; formed C3-H4
barrier: 254 ± 2 kJ/mol
reaction energy: -56 ± 2 kJ/mol


reactant: C/C([O:3][N:2]=[CH2:1])=[C:4](/C)C#C[SiH3]
product: CC(=[O:3])[CH:4](C)C#C[SiH3].[CH:1]#[N:2]
bonds: broken C1-H5, N2-O3; formed C4-H5
barrier: 92 ± 3 kJ/mol
reaction energy: -138 ± 3 kJ/mol

reactant: C=[N:1][O:2]/C(C)=[C:3](\C)C#C[SiH3]
product: C=[N:1][C:3](C)(C#C[SiH3])C(C)=[O:2]
bonds: broken N1-O2; formed N1-C3
barrier: 104 ± 9 kJ/mol
reaction energy: -143 ± 3 kJ/mol

reactant: C/[C:3](O[N:2]=[CH2:1])=C(\C#C[SiH3])[CH3:4]
product: C[C:3]1(C(C#C[SiH3])=[CH2:4])O[N:2]1[CH3:1]
bonds: broken C4-H5; formed C1-H5, N2-C3
barrier: 205 ± 3 kJ/mol
reaction energy: 55 ± 3 kJ/mol

reactant: C=NO/C(=C(\C)C#[C:2][SiH3])[CH3:1]
product: C=NOC(C(C)=C=[CH:2][SiH3])=[CH2:1]
bonds: broken C1-H3; formed C2-H3
barrier: 229 ± 3 kJ/mol
reaction energy: 34 ± 3 kJ/mol